Isomers, calculated energies in kcal/mol (gas phase, electronic energies; best shapes found; ±0.8 kcal/mol)

isomer,energy
C=C(C)C1(O)CC=CC(=O)CC1,0
C=CCC(=O)CCC(=O)C(=C)C,1
C=C/C=C(\O)CCC(=O)C(=C)C,8

isomer,energy
C/C=C/N(C=S)C(C)C(=O)Br,0
C/C=C/N=C/SC(C)C(=O)Br,1
C[C@H](/C=N/C=S)[C@H](C)C(=O)Br,2
C/C=C/N=C\SC(C)C(=O)Br,6
C/C=C/N(C=S)O/C(Br)=C\C,58